Partners for N#C/C=C\CCl: lowest calculated barriers found (gas phase, electronic energies; relative to separate molecules; closed-shell steps only; from a machine-learned potential, ±0.7 kcal/mol)

barrier and reaction energy in kcal/mol
formonitrile oxide → N#C[C@H]1C=NO[C@H]1CCl   12   -41
hydrogen bromide → N=C(Br)/C=C\CCl   30   -4
phenol → N#C[C@H](CCCl)[C@@H]1C=CC=CC1=O   37   -5
boron trifluoride → N#C[C@H](F)[C@@H](CCl)B(F)F   51   25
hydrazine → N=C=CC(CCl)NN   40   3